Easiest reactions found, calculated (electronic energies, gas phase; machine-learned potential)

# CSC1=C=C(C)C(C)=C1C

| product | barrier (eV) | reaction energy (eV) | kind |
|---|---|---|---|
| C=C1C=C(SC)C(C)=C1C | 1.57 ± 0.09 | -2.84 ± 0.09 | [1,3] hydrogen shift |
| C=C1C(SC)=CC(C)=C1C | 2.72 ± 0.09 | -2.75 ± 0.09 | [1,5] hydrogen shift |
| CSC1=C(C)C(C)=C=C1C | 2.79 ± 0.09 | 0.07 ± 0.09 | [1,5] shift of a group |
| C=C1C(C)=CC(SC)=C1C | 2.79 ± 0.09 | -2.73 ± 0.09 | [1,5] hydrogen shift |


# C[BH2-]O/C(OCc1ccc(C)cc1)=[O+]\C

| product | barrier (eV) | reaction energy (eV) | kind |
|---|---|---|---|
| CBOC(OC)OCc1ccc(C)cc1 | 0.64 ± 0.05 | -1.03 ± 0.05 | [1,3] hydrogen shift |